Reactions found by calculation (electronic energies, gas phase; products apart; closed-shell steps only; machine-learned potential)

reactant: F[C:3]1([OH:4])NSC[N:2]1C#[N:1]
product: F[C:3](NSC[N:2]=C=[NH:1])=[O:4]
bonds: broken N2–C3, O4–H5; formed N1–H5
barrier: 26.2 ± 0.6 kcal/mol
reaction energy: -11.0 ± 0.6 kcal/mol

reactant: N#CN1CSN[C:1]1([OH:2])[F:3]
product: N#CN1CSN[C:1]1=[O:2].[FH:3]
bonds: broken C1–F3, O2–H4; formed F3–H4
barrier: 27.0 ± 0.6 kcal/mol
reaction energy: -0.4 ± 0.6 kcal/mol

reactant: N#C[N:1]1CSN[C:2]1(F)[OH:3]
product: N#C[NH:1]CSN[C:2](F)=[O:3]
bonds: broken N1–C2, O3–H4; formed N1–H4
barrier: 34.7 ± 0.7 kcal/mol
reaction energy: -14.3 ± 0.6 kcal/mol

reactant: N#CN1CS[NH:1][C:2]1(O)[F:3]
product: N#CN1CS[N:1]=[C:2]1O.[FH:3]
bonds: broken N1–H4, C2–F3; formed F3–H4
barrier: 37.2 ± 0.6 kcal/mol
reaction energy: 4.8 ± 0.6 kcal/mol

reactant: N#CN1CS[NH:1][C:2]1(F)[OH:3]
product: N#CN(CS[NH2:1])[C:2](F)=[O:3]
bonds: broken N1–C2, O3–H4; formed N1–H4
barrier: 39.4 ± 0.6 kcal/mol
reaction energy: -8.7 ± 0.6 kcal/mol

reactant: O[C:4]1(F)[N:2](C#[N:1])CS[NH:3]1
product: O/[C:4](F)=[N:3]\SC[N:2]=C=[NH:1]
bonds: broken N2–C4, N3–H5; formed N1–H5
barrier: 45.0 ± 0.7 kcal/mol
reaction energy: 6.3 ± 0.7 kcal/mol

reactant: C=CC1=C(CC)[O:2][NH:1]1
product: C=CC(C(CC)=[O:2])=[NH:1]
bonds: broken N1–O2
barrier: 18.6 ± 2.1 kcal/mol
reaction energy: -57.4 ± 0.6 kcal/mol

reactant: CC(=C=[C:2](N(C)C=O)[F:3])[OH:1]
product: CC(C#[C:2]N(C)C=O)=[O:1].[FH:3]
bonds: broken O1–H4, C2–F3; formed F3–H4
barrier: 37.2 ± 0.7 kcal/mol
reaction energy: 5.9 ± 0.7 kcal/mol

reactant: CC(O)=[C:1]=C(F)[N:2](C)[CH:3]=O
product: C/C(O)=[CH:1]/C(F)=[N:2]/C.[O+]#[C-:3]
bonds: broken N2–C3, C3–H4; formed C1–H4
barrier: 40.1 ± 0.8 kcal/mol
reaction energy: -18.7 ± 0.7 kcal/mol

reactant: CC([OH:1])=[C:2]=C(F)N(C)C=O
product: CC(=[O:1])/[CH:2]=C(/F)N(C)C=O
bonds: broken O1–H3; formed C2–H3
barrier: 48.9 ± 0.7 kcal/mol
reaction energy: -25.3 ± 0.7 kcal/mol

reactant: C[C:1](O)=C=[C:2](F)[N:3](C=O)[CH3:4]
product: C[CH:1](O)C#[C:2]F.O=C[N:3]=[CH2:4]
bonds: broken C2–N3, C4–H5; formed C1–H5
barrier: 74.5 ± 0.7 kcal/mol
reaction energy: 54.4 ± 0.7 kcal/mol

reactant: CN(C=O)C(F)=C=[C:2]([CH3:1])[OH:3]
product: CN(C=O)C(F)=C=[C:2]=[CH2:1].[OH2:3]
bonds: broken C1–H4, C2–O3; formed O3–H4
barrier: 82.3 ± 0.8 kcal/mol
reaction energy: 25.3 ± 0.7 kcal/mol

reactant: CN(C=O)C(F)=C=[C:2]([CH3:1])[OH:3]
product: CN(C=O)C(F)=C=[C:2]=[O:3].[CH4:1]
bonds: broken C1–C2, O3–H4; formed C1–H4
barrier: 90.6 ± 0.7 kcal/mol
reaction energy: 3.9 ± 0.7 kcal/mol

reactant: CCc1c/[c:1](=N\OC)[o:2]cn1
product: CC/C(C=[C:1]=NOC)=N/C=[O:2]
bonds: broken C1–O2
barrier: 42.3 ± 0.8 kcal/mol
reaction energy: 27.4 ± 0.8 kcal/mol

reactant: C[C@H]1C[CH2:1]C=C[C@@H:2]1[OH:3]
product: CC1C[CH:1]=CC=[CH:2]1.[OH2:3]
bonds: broken C1–H4, C2–O3; formed O3–H4
barrier: 66.7 ± 0.3 kcal/mol
reaction energy: 11.4 ± 0.3 kcal/mol

reactant: C[C@H:1]1CCC=C[C@@H:2]1[OH:3]
product: C[C:1]1=[CH:2]C=CCC1.[OH2:3]
bonds: broken C1–H4, C2–O3; formed O3–H4
barrier: 71.2 ± 0.3 kcal/mol
reaction energy: 9.2 ± 0.3 kcal/mol

reactant: C[C@H]1CC[CH:1]=[CH:2][C@@H]1[OH:3]
product: C[C@H]1CC[CH2:1][C@H:2]2[C@@H]1[O:3]2
bonds: broken O3–H4; formed C1–H4, C2–O3
barrier: 72.3 ± 0.3 kcal/mol
reaction energy: 10.9 ± 0.3 kcal/mol

reactant: C[C@H]1CCC=[CH:1][C@@H:2]1[OH:3]
product: CC(CCC=[CH2:1])[CH:2]=[O:3]
bonds: broken C1–C2, O3–H4; formed C1–H4
barrier: 85.5 ± 0.3 kcal/mol
reaction energy: 13.2 ± 0.3 kcal/mol

reactant: C[C@H:1]1CCC=C[C@@H:2]1[OH:3]
product: C[CH2:1]CC/C=C\[CH:2]=[O:3]
bonds: broken C1–C2, O3–H4; formed C1–H4
barrier: 91.3 ± 0.3 kcal/mol
reaction energy: 11.3 ± 0.3 kcal/mol

reactant: C=C1OCN2[N:1](C1=N)[C:2]2(C)C
product: C=C1OC[N+](=[C:2](C)C)[N-:1]C1=N
bonds: broken N1–C2
barrier: 34.4 ± 0.8 kcal/mol
reaction energy: -5.6 ± 0.8 kcal/mol

reactant: C=C1OC[N:1]2N(C1=N)[C:2]2(C)C
product: C=C1OC[N:1]=[N+]([C-:2](C)C)C1=N
bonds: broken N1–C2
barrier: 36.8 ± 0.8 kcal/mol
reaction energy: 4.7 ± 0.8 kcal/mol

reactant: C=C1OCN2[N:1](C1=[NH:2])[C:3]2(C)[CH3:4]
product: C=C1OCN([C:3](C)=[CH2:4])[N:1]=C1[NH2:2]
bonds: broken N1–C3, C4–H5; formed N2–H5
barrier: 44.6 ± 0.8 kcal/mol
reaction energy: -21.8 ± 0.8 kcal/mol

reactant: CC1(C)N2CO[C:2](=[CH2:1])C(=[NH:3])N21
product: CC1(C)N2CO[C:2]3([CH3:1])C(=[N:3]3)N21
bonds: broken N3–H4; formed C1–H4, C2–N3
barrier: 66.6 ± 2.2 kcal/mol
reaction energy: 37.2 ± 0.8 kcal/mol

reactant: C[CH:1]1[O:2][N:3]1C
product: C[C:1](=[O:2])[NH:3]C
bonds: broken C1–H4, O2–N3; formed N3–H4
barrier: 40.7 ± 2.0 kcal/mol
reaction energy: -66.2 ± 0.3 kcal/mol

reactant: CC1[O:1][N:2]1[CH3:3]
product: CC([OH:1])[N:2]=[CH2:3]
bonds: broken O1–N2, C3–H4; formed O1–H4
barrier: 48.4 ± 0.3 kcal/mol
reaction energy: -40.1 ± 0.3 kcal/mol

reactant: CN1[CH:2]([CH3:1])[O:3]1
product: CN([CH:2]=[CH2:1])[OH:3]
bonds: broken C1–H4, C2–O3; formed O3–H4
barrier: 67.1 ± 0.3 kcal/mol
reaction energy: -2.1 ± 0.3 kcal/mol

reactant: CN1CC[C:1]([OH:2])([Cl:3])N1
product: CN1CC[C:1](=[O:2])N1.[ClH:3]
bonds: broken C1–Cl3, O2–H4; formed Cl3–H4
barrier: 9.8 ± 0.6 kcal/mol
reaction energy: -2.0 ± 0.6 kcal/mol

reactant: CN1CC[C:1](Cl)([OH:2])[NH:3]1
product: CN(CC[C:1](Cl)=[O:2])[NH2:3]
bonds: broken C1–N3, O2–H4; formed N3–H4
barrier: 37.6 ± 0.6 kcal/mol
reaction energy: 0.4 ± 0.6 kcal/mol

reactant: CN1CC[C:1](Cl)([OH:2])[NH:3]1
product: CN1CC[C:1](Cl)=[N:3]1.[OH2:2]
bonds: broken C1–O2, N3–H4; formed O2–H4
barrier: 60.6 ± 0.6 kcal/mol
reaction energy: 6.5 ± 0.6 kcal/mol

reactant: CN1C[CH2:1][C:2](Cl)([OH:3])N1
product: CN1C[CH:1]=[C:2](Cl)N1.[OH2:3]
bonds: broken C1–H4, C2–O3; formed O3–H4
barrier: 66.5 ± 0.6 kcal/mol
reaction energy: 22.8 ± 0.6 kcal/mol

reactant: CN1C[CH2:1][C:2](Cl)([OH:3])N1
product: CN(C[CH3:1])N[C:2](Cl)=[O:3]
bonds: broken C1–C2, O3–H4; formed C1–H4
barrier: 81.8 ± 0.6 kcal/mol
reaction energy: -8.3 ± 0.6 kcal/mol